Lowest calculated barriers found (electronic energies, gas phase; reactants and products apart; machine-learned potential)

Reactant: BC1CC1(O)O.O=C(Cl)C1=NS1
Product: OC1(O)CC1[BH-]1NC(=S)C(Cl)=[O+]1
Reaction energy: -97.8 ± 0.8 kcal/mol
Barrier: 2.8 ± 0.8 kcal/mol

Reactant: CSCC(P)=C=C(C)OC#N
Product: CC#CC(P)(CSC)N=C=O
Reaction energy: -20.1 ± 0.8 kcal/mol
Barrier: 20.2 ± 0.8 kcal/mol

Reactant: CSCC(P)=C=C(C)OC#N
Product: C=C(P)/C=C(\C)OC#N.C=S
Reaction energy: 17.4 ± 0.8 kcal/mol
Barrier: 37.9 ± 0.8 kcal/mol

Reactant: CSCC(P)=C=C(C)OC#N
Product: C=C=C=C(P)CSC.N=C=O
Reaction energy: 0.7 ± 0.8 kcal/mol
Barrier: 40.2 ± 0.8 kcal/mol

Reactant: CSCC(P)=C=C(C)OC#N
Product: CSCC(=P)/C=C(/C)OC#N
Reaction energy: -14.1 ± 0.8 kcal/mol
Barrier: 49.0 ± 0.8 kcal/mol

Reactant: O=C1NCOP1C=S
Product: O=C=NCO/P=C\S
Reaction energy: 4.2 ± 0.6 kcal/mol
Barrier: 41.7 ± 0.7 kcal/mol

Reactant: O=C1NCOP1C=S
Product: OC1=P(=C=S)OCN1
Reaction energy: 45.1 ± 0.6 kcal/mol
Barrier: 48.7 ± 0.6 kcal/mol

Reactant: O=C1NCOP1C=S
Product: OC1=NCOP1C=S
Reaction energy: 6.4 ± 0.6 kcal/mol
Barrier: 50.0 ± 0.6 kcal/mol

Reactant: O=C1NCOP1C=S
Product: C=O.N=C1OP1C=S
Reaction energy: 58.9 ± 0.6 kcal/mol
Barrier: 61.9 ± 0.6 kcal/mol

Reactant: C=N/C(N)=C\N
Product: C/N=C(/N)C=N
Reaction energy: -7.5 ± 0.4 kcal/mol
Barrier: 31.9 ± 0.4 kcal/mol

Reactant: C=N/C(N)=C\N
Product: [CH]/N=C(/N)CN
Reaction energy: 32.4 ± 0.4 kcal/mol
Barrier: 61.3 ± 0.4 kcal/mol